Easiest reactions found, calculated (gas phase, no zero-point energy; reactants and products apart; closed-shell steps only; machine-learned potential)

reaction, barrier, reaction energy (kJ/mol)
CCCC(C)OC#CCl>>C/C=C\CC.O=C=CCl,137 ± 3,-48 ± 3
CCCC(C)OC#CCl>>C=CCCC.O=C=CCl,140 ± 3,-44 ± 3
CCCC(C)OC#CCl>>CCC/C(C)=[O+]/[C-]=C/Cl,242 ± 3,96 ± 3
CCCC(C)OC#CCl>>C=CCCC.OC#CCl,243 ± 3,89 ± 3
CCCC(C)OC#CCl>>C/C=C/CC.OC#CCl,244 ± 3,80 ± 3
CBC1(OC)NCC(O)=C1Br>>COC12[BH-](C)[NH+]1CC(O)=C2Br,2 ± 3,-36 ± 3
CBC1(OC)NCC(O)=C1Br>>COC12[NH+]3CC(O)C1(Br)[B-]32C,156 ± 3,22 ± 3
CBC1(OC)NCC(O)=C1Br>>C[BH2-][N+]1=C(OC)C(Br)=C(O)C1,194 ± 3,-56 ± 3
CSCN.O=C1CNC1S>>CSCN[C@@]1(O)CN[C@H]1S,120 ± 3,-45 ± 3
CSCN.O=C1CNC1S>>CSCNC(=O)CNCS,160 ± 3,-183 ± 3
CSCN.O=C1CNC1S>>CN[C@@H](S)C(=O)[C@H](N)SC,290 ± 3,-132 ± 3
C=CC(CCN)C(N)=S>>C=C[C@@H]1CCN[C@]1(N)S,138 ± 3,22 ± 3
C=CC(CCN)C(N)=S>>C/C=C\CCN.N=C=S,233 ± 3,72 ± 3
C=CC(CCN)C(N)=S>>C=CCCCN.N=C=S,384 ± 3,80 ± 3
C[C@@]1(CCO)C[C@H](N)ON1>>CC(CC=N)(CCO)NO,241 ± 3,46 ± 3
C[C@@]1(CCO)C[C@H](N)ON1>>CC1(CCO)C=CON1.N,305 ± 3,74 ± 3
C[C@@]1(CCO)C[C@H](N)ON1>>C=C(CCO)CC(N)ON,323 ± 3,74 ± 3
C[C@@]1(CCO)C[C@H](N)ON1>>C=O.CC1(C)CC(N)ON1,392 ± 3,74 ± 3
CC(=O)[C@@]12CC[C@@H](C1)[C@@H]2F>>CC(=O)C1=CC(CF)CC1,285 ± 3,-37 ± 3
CC(=O)[C@@]12CC[C@@H](C1)[C@@H]2F>>C=C(O)[C@@]12CC[C@@H](C1)[C@@H]2F,289 ± 3,46 ± 3
CC(=O)[C@@]12CC[C@@H](C1)[C@@H]2F>>C=CCC/C(=C/F)C(C)=O,342 ± 3,51 ± 3
C=C(C)C(=C)CC=N>>C=C1CC(N)CC1=C,197 ± 2,-42 ± 2
C=C(C)C(=C)CC=N>>C=C(C)C(=C)/C=C/N,273 ± 2,0 ± 2
C=C(C)C(=C)CC=N>>C=C1C=CNC1(C)C,280 ± 2,-63 ± 2
C=C(C)C(=C)CC=N>>CC1=C2CNC(C1)C2,340 ± 2,272 ± 9
CC#CC1COCOOS1>>C=C(C#CC)SOOCO,267 ± 3,19 ± 3
COC(F)CP>>COC1CP1.F,213 ± 2,81 ± 2
COC(F)CP>>CO/C=C/P.F,217 ± 2,77 ± 2
COC(F)CP>>C=COC.FP,237 ± 2,53 ± 2
COC(F)CP>>COC(P)CF,323 ± 2,53 ± 2
COC(F)CP>>CF.O=CCP,340 ± 2,57 ± 2
COC(F)CP>>C.O=C(F)CP,440 ± 2,-47 ± 2
C/C(N)=C/C=N/SS>>CC(=N)/C=C\NSS,39 ± 2,3 ± 2
C[C@@H]1C[C@H](S)/C1=C/N>>CC1C=C/C1=C/N.S,240 ± 2,103 ± 2
C[C@@H]1C[C@H](S)/C1=C/N>>C[C@@H]1C[C@H](S)[C@@H]1[C]N,270 ± 2,152 ± 2
C[C@@H]1C[C@H](S)/C1=C/N>>CC(C)/C(C=S)=C\N,280 ± 2,-61 ± 2
C[C@@H]1C[C@H](S)/C1=C/N>>C.N=CC1=CCC1S,308 ± 2,86 ± 2
C[C@@H]1C[C@H](S)/C1=C/N>>CC(/C=C\N)CC=S,310 ± 9,-18 ± 2
C=C1NOCO1.N=C1CON1>>CC1(NC2=NOC2)NOCO1,98 ± 3,-130 ± 3